[1,3] hydrogen shift: 15 computed examples (electronic energies, gas phase; closed-shell steps only; machine-learned potential)

barrier, reaction energy in kJ/mol
FC1=NNCC(=S)S1 → FC1=NNC=C(S)S1: 251 ± 2, +18 ± 2
CSCOS(=O)(=O)O → CSC[OH+]S(=O)(=O)[O-]: 155 ± 2, +54 ± 2
CC(=O)OC1OCOO1 → C=C(O)OC1OCOO1: 322 ± 2, +106 ± 2
C/C=C(\CC)C(N)N=O → C/C=C(CC)/C(N)=N\O: 262 ± 3, -89 ± 3
CC(=O)OCOS(=O)(=O)O → C=C(O)OCOS(=O)(=O)O: 334 ± 3, +134 ± 3
CC(=O)NOC(C)=O → C=C(O)ONC(C)=O: 321 ± 2, +102 ± 2
C=C/C(CC)=N\CO → C=C/C(=C\C)NCO: 274 ± 2, +7 ± 2
CC(=O)NCOS(=O)(=O)O → C/C(O)=N\COS(=O)(=O)O: 216 ± 3, +58 ± 3
C#CC1=NC(=C)PC1=O → C#CC1=NC(=C)P=C1O: 249 ± 3, -18 ± 3
C=C1C(=S)C[Si]2(C)CN12 → C=C1C(S)=C[Si]2(C)CN12: 231 ± 3, -5 ± 3
C=C(NN)C(=C)NO → C=C(NN)/C(C)=N\O: 218 ± 2, -60 ± 2
C=C(O)C(OC)/C(C)=C/Br → COC(C(C)=O)/C(C)=C/Br: 255 ± 3, -43 ± 3
CC1=NCC=C(N)C1=O → C=C1NCC=C(N)C1=O: 294 ± 3, +39 ± 3
CSCC(=O)C1CO1 → CSC/C(O)=C1/CO1: 303 ± 2, +86 ± 2
C=CC1NNCC(O)=C1OC → C/C=C1\NNCC(O)=C1OC: 411 ± 3, -28 ± 3